Calculated reactions, lowest barriers found (electronic energies, gas phase; relative to separate molecules; products apart, ions in contact; closed-shell steps only)

C#C/C(O)=N/C.OC#CNCF
* C#C/C(O)=N/C.O=C=CNCF, barrier 13.4 ± 0.8 kcal/mol   energy change -29.6 ± 0.8 kcal/mol

* * *

C=C=CC(Br)C(S)=C=C=O
* C=C=CC(Br)C(=S)C=C=O, barrier 26.2 ± 0.7 kcal/mol   energy change -18.7 ± 0.7 kcal/mol
* C=C=CC(Br)C(=S)C#CO, barrier 46.9 ± 0.7 kcal/mol   energy change 17.3 ± 0.7 kcal/mol
* CC1=CC(Br)C(=S)C1=C=O, barrier 48.0 ± 0.7 kcal/mol   energy change -54.3 ± 0.7 kcal/mol
* C=C1CC(Br)C(=C=C=O)S1, barrier 54.0 ± 2.1 kcal/mol   energy change -35.5 ± 0.7 kcal/mol
* C=C1CC(Br)C(=S)C1=C=O, barrier 55.9 ± 2.1 kcal/mol   energy change -51.6 ± 0.7 kcal/mol

* * *

CCC(=O)[C@H]1CCO[C@H]1C
* CC/C(O)=C1/CCOC1C, barrier 73.5 ± 0.4 kcal/mol   energy change 9.3 ± 0.4 kcal/mol
* C=C[C@H](C(=O)CC)[C@H](C)O, barrier 85.2 ± 0.4 kcal/mol   energy change 8.4 ± 0.4 kcal/mol
* CCC(=O)C(CC)CC=O, barrier 87.9 ± 2.0 kcal/mol   energy change -1.1 ± 0.4 kcal/mol
* CCC(=O)C(CC)C(C)=O, barrier 89.0 ± 2.0 kcal/mol   energy change -7.8 ± 0.4 kcal/mol
* CC1CCCO1.CC=C=O, barrier 94.5 ± 0.4 kcal/mol   energy change 29.2 ± 0.4 kcal/mol

* * *

NN[C@H](NO)[C@@H](O)S
* NN[C@H](NO)[C@@H]([OH2+])[S-], barrier 37.1 ± 0.6 kcal/mol   energy change 30.9 ± 0.6 kcal/mol
* NNC(C=S)NO.O, barrier 41.5 ± 0.6 kcal/mol   energy change 13.0 ± 0.6 kcal/mol
* NNC(C=O)NO.S, barrier 53.8 ± 0.6 kcal/mol   energy change 15.0 ± 0.6 kcal/mol
* N=C(NN)C(O)S.O, barrier 60.2 ± 0.6 kcal/mol   energy change -37.0 ± 0.6 kcal/mol
* N=CNN.OC=[SH+].[OH-], barrier 69.3 ± 2.1 kcal/mol   energy change 55.5 ± 2.1 kcal/mol

* * *

COC(=O)O[C@]1(Br)[SiH2][C@@H]1N
* COC(=O)O[SiH2]/C(Br)=C\N, barrier 20.0 ± 0.7 kcal/mol   energy change -65.5 ± 0.7 kcal/mol
* COC(=O)O/C(=C\N)[SiH2]Br, barrier 35.6 ± 0.7 kcal/mol   energy change -63.5 ± 0.7 kcal/mol
* CO[C@@]1(O)N[C@H]2[SiH2][C@@]2(Br)O1, barrier 47.9 ± 0.7 kcal/mol   energy change 9.5 ± 0.7 kcal/mol
* CO.O=C1N[C@H]2[SiH2][C@@]2(Br)O1, barrier 49.4 ± 0.7 kcal/mol   energy change 8.5 ± 0.7 kcal/mol

* * *

C/C=C1\CC(=O)CO1
* CC1CC(=O)CC1=O, barrier 56.7 ± 2.0 kcal/mol   energy change -21.1 ± 0.3 kcal/mol

* * *

C/C=C(/S)S/C=C(\C)SCF
* C/C=C(/[S-])[SH+]/C=C(\C)SCF, barrier 44.3 ± 0.8 kcal/mol   energy change 40.1 ± 0.8 kcal/mol
* C/C=C1\SCC(C)(SCF)S1, barrier 46.6 ± 2.1 kcal/mol   energy change -19.8 ± 0.8 kcal/mol

* * *

CN1C=CCCC1(Cl)CO
* C=O.CN1C=CCCC1Cl, barrier 65.0 ± 0.7 kcal/mol   energy change 21.2 ± 0.7 kcal/mol
* C[N+]1=CCCC/C1=C/O.[Cl-], barrier 65.8 ± 0.7 kcal/mol   energy change 23.1 ± 0.7 kcal/mol
* C[NH+]1C=CCC/C1=C\O.[Cl-], barrier 77.5 ± 0.7 kcal/mol   energy change 39.0 ± 0.7 kcal/mol
* CN1[C@H]2C[C@]1(Cl)CC[C@@H]2O, barrier 98.0 ± 2.1 kcal/mol   energy change 14.4 ± 0.7 kcal/mol

* * *

CC(=N)C1BO[SiH2]C1
* C/C(N)=C1/BO[SiH2]C1, barrier 49.7 ± 0.6 kcal/mol   energy change -3.0 ± 0.6 kcal/mol
* BO[SiH2]/C=C/C(C)=N, barrier 56.7 ± 0.6 kcal/mol   energy change 24.4 ± 0.6 kcal/mol
* CC1=N[SiH2]OBC1C, barrier 74.1 ± 0.6 kcal/mol   energy change -15.0 ± 0.6 kcal/mol
* C.N#CC1BO[SiH2]C1, barrier 99.8 ± 0.6 kcal/mol   energy change 6.2 ± 0.6 kcal/mol

* * *

CCC1COCCN1
* C/C=C/COCCN, barrier 76.8 ± 0.6 kcal/mol   energy change 16.1 ± 0.6 kcal/mol
* CCNC(C=O)CC, barrier 93.1 ± 2.1 kcal/mol   energy change 0.3 ± 0.6 kcal/mol
* CCC(C)NCC=O, barrier 93.1 ± 2.1 kcal/mol   energy change 0.8 ± 0.6 kcal/mol
* C1=NCCOC1.CC, barrier 103.4 ± 0.6 kcal/mol   energy change 18.4 ± 0.6 kcal/mol
* C=NC(CC)C[OH+][CH2-], barrier 106.0 ± 0.6 kcal/mol   energy change 98.3 ± 0.6 kcal/mol
* CC1CCOCCN1, barrier 118.7 ± 0.7 kcal/mol   energy change 2.9 ± 0.6 kcal/mol

* * *

N#CCCP.N#COC(=S)Br
* N=C(N=C=CCP)OC(=S)Br, barrier 42.1 ± 0.8 kcal/mol   energy change 3.8 ± 0.8 kcal/mol
* N#CCCPC(=N)OC(=S)Br, barrier 42.6 ± 0.8 kcal/mol   energy change -27.1 ± 0.8 kcal/mol
* N#CCCPOC#N.S=CBr, barrier 52.7 ± 0.8 kcal/mol   energy change -14.8 ± 0.8 kcal/mol
* N#CCCP/N=C/OC(=S)Br, barrier 62.1 ± 0.8 kcal/mol   energy change -29.5 ± 0.8 kcal/mol

* * *

C=CP(N=C)C(=C)N
* C=CP1NCNC1=C, barrier 53.0 ± 0.6 kcal/mol   energy change -11.6 ± 0.6 kcal/mol
* C=C=N.C=N/P=C\C, barrier 55.3 ± 0.6 kcal/mol   energy change 29.5 ± 0.6 kcal/mol
* C=NP1C(=N)CC1C, barrier 56.1 ± 0.7 kcal/mol   energy change -4.7 ± 0.6 kcal/mol
* C#C.C=C(N)/P=N/C, barrier 57.9 ± 0.6 kcal/mol   energy change 38.5 ± 0.6 kcal/mol
* C=NP1CCCC1=N, barrier 69.4 ± 2.1 kcal/mol   energy change -19.8 ± 0.6 kcal/mol